Computed activation energies (gas phase, electronic energies; from a machine-learned potential)

Reactant: CCSC(F)=S
Product: C=C.FC(=S)S
Barrier: 2.07 ± 0.02 eV

Reactant: CCSC(F)=S
Product: CCF.S=C=S
Barrier: 3.23 ± 0.02 eV

Reactant: CCSC(F)=S
Product: CC=S.FC=S
Barrier: 3.45 ± 0.09 eV

Reactant: CCSC(F)=S
Product: F.S=C1CCS1
Barrier: 3.48 ± 0.02 eV

Reactant: CCSC(F)=S
Product: FC1(S)CCS1
Barrier: 3.65 ± 0.02 eV